Easiest reactions found, calculated (electronic energies, gas phase; relative to the pair in contact; products in contact; from a machine-learned potential, ±0.3 kcal/mol)

reaction, barrier, reaction energy (kcal/mol)
N#C[NH-].O -> N=C([NH-])O | 40.4 | +11.5
N#C[NH-].O -> NO.[C-]#N | 76.9 | +52.4
N#C[NH-].O -> N=[C-]NO | 80.1 | +77.8